Calculated reactions, lowest barriers found (gas phase, no zero-point energy; reactants and products apart; closed-shell steps only; ±0.5 kcal/mol)

**Cl.NC(=O)CF**
- NC(O)(Cl)CF: barrier 17 kcal/mol, ΔE = 5 kcal/mol  (addition)
- N.O=C(Cl)CF: barrier 22 kcal/mol, ΔE = 14 kcal/mol
- F.NC(=O)CCl: barrier 51 kcal/mol, ΔE = -5 kcal/mol
- FCCl.N[C]O: barrier 89 kcal/mol, ΔE = 49 kcal/mol
**CCF.Cl**
- CCCl.F: barrier 52 kcal/mol, ΔE = -6 kcal/mol
- C.FCCl: barrier 88 kcal/mol, ΔE = 6 kcal/mol
- FCCCl.[H][H]: barrier 102 kcal/mol, ΔE = 20 kcal/mol
**C#N.CC(C)CF**
- CC(C)C/N=C\F: barrier 74 kcal/mol, ΔE = -10 kcal/mol
- [CH]NC(F)C(C)C: barrier 92 kcal/mol, ΔE = 30 kcal/mol  (addition)
- CC(CF)CC=N: barrier 94 kcal/mol, ΔE = -9 kcal/mol  (addition)
- CC(C)C(F)C=N: barrier 96 kcal/mol, ΔE = -10 kcal/mol  (addition)
**C#N.FCOc1ccccc1**
- FCO[C@@]12C=C[C@@H](C=C1)C=N2: barrier 41 kcal/mol, ΔE = 21 kcal/mol  ([4+2] cycloaddition)
- FCO[C@@]12C=C[C@@H](C=C1)N=C2: barrier 47 kcal/mol, ΔE = 26 kcal/mol  ([4+2] cycloaddition)
- FCOC1=C[C@H]2C=C[C@@H]1C=N2: barrier 48 kcal/mol, ΔE = 26 kcal/mol  ([4+2] cycloaddition)
- N#CC1C=CCC=C1OCF: barrier 56 kcal/mol, ΔE = 6 kcal/mol  (addition)
- N=CC1(OCF)C=C=CC=C1: barrier 105 kcal/mol, ΔE = 71 kcal/mol  (addition)